Calculated reactions (gas phase, electronic energies)

C[C@@]12O[C@@H]1[C@@H]2Cl
- CC(=O)/C=C/Cl: barrier 18.7 ± 0.5 kcal/mol
- C/C(C=O)=C\Cl: barrier 19.4 ± 0.5 kcal/mol
- CC1=CC(Cl)O1: barrier 37.7 ± 0.4 kcal/mol

---

C[C@@](F)(S)[C@@H](F)C=O
- CC(=S)C(F)C=O.F: barrier 48.3 ± 0.6 kcal/mol
- C.O=CC(F)C(F)=S: barrier 95.6 ± 2.1 kcal/mol

---

CN[C@@H]1C(=O)C[C@@H]1Br
- Br.CN1C=CCC1=O: barrier 30.8 ± 0.6 kcal/mol
- C/N=C/[C@@]1(O)C[C@@H]1Br: barrier 36.0 ± 0.6 kcal/mol